Computed reactions, easiest found (gas phase, electronic energies; reactants and products apart; closed-shell steps only; machine-learned potential, ±0.7 kcal/mol)

reaction, reaction energy, barrier (kcal/mol)
CBCC/C=C(\C)CC -> BC.C=C/C=C(\C)CC | 29.6 | 28.7
CBCC/C=C(\C)CC -> CC[C@@]1(C)BCC[C@H]1C | -10.3 | 43.0
O=CN1CO1.OB1NC1F -> OB1[C@@H](F)N1[C@H](O)N1CO1 | -13.4 | 46.5
Cn1cc[nH]c1=O.N=c1[nH]cc(Br)s1 -> CN1C(=O)NC[C@@H]1[C@]1(Br)C=NC(=N)S1 | -14.1 | 29.6
Cn1cc[nH]c1=O.N=c1[nH]cc(Br)s1 -> CN1C=CNC1(O)/N=c1\[nH]cc(Br)s1 | 14.3 | 44.6
Cn1cc[nH]c1=O.N=c1[nH]cc(Br)s1 -> CN1C(=O)NCC1/N=c1/[nH]cc(Br)s1 | -13.8 | 53.1
CCC/C(=C\CO)SC -> C=C/C(=C\CC)SC.O | 10.4 | 66.9
CCC/C(=C\CO)SC -> C=C/C(=C/CC)SC.O | 9.5 | 69.5